Easiest reactions found, calculated (gas phase, no zero-point energy; relative to separate molecules; products apart, ions in contact; closed-shell steps only; from a machine-learned potential)

# O=C1NCC/C1=C/O

| product | barrier (kcal/mol) | reaction energy (kcal/mol) |
|---|---|---|
| O=CC1=C(O)NCC1 | 9.6 ± 0.6 | +9.1 ± 0.6 |
| O/C=C1/CCN=C1O | 54.9 ± 0.6 | +16.1 ± 0.6 |
| [O-]C1=C(CO)CC=[NH+]1 | 88.1 ± 0.6 | +43.2 ± 0.6 |
| O=C1[NH2+]CC=C1[CH-]O | 88.3 ± 0.6 | +80.0 ± 2.1 |
| O=CC1CCN=C1O | 90.5 ± 0.6 | +14.2 ± 0.6 |

# CC1PCN=C=C1CO

| product | barrier (kcal/mol) | reaction energy (kcal/mol) |
|---|---|---|
| C/C=C(\C#N)CO.C=P | 14.4 ± 0.6 | -7.9 ± 0.6 |
| C=P[C@@H](C)[C@H](C#N)CO | 33.8 ± 0.6 | -30.4 ± 0.7 |
| C=NC#CCO.CC=P | 46.5 ± 0.6 | +36.1 ± 0.6 |
| C[C@@H]1PCN=C[C@@]12CO2 | 57.8 ± 0.6 | -17.2 ± 0.6 |

# COCC(=S)Cl.O=N/C(Cl)=C/O

| product | barrier (kcal/mol) | reaction energy (kcal/mol) |
|---|---|---|
| CO/C=C(\Cl)SN(O)/C(Cl)=C/O | 23.6 ± 0.8 | -7.5 ± 0.8 |
| CO/C=C(\Cl)SON/C(Cl)=C/O | 26.5 ± 0.9 | -4.2 ± 0.8 |
| COC[C@@](S)(Cl)[C@@](Cl)(C=O)N=O | 29.0 ± 0.8 | -9.5 ± 0.8 |
| CO/C=C(\Cl)SC(Cl)(CO)N=O | 37.6 ± 0.8 | -6.3 ± 0.8 |
| CO/C=C(/[S-])Cl.O=[N+]=C(Cl)CO | 41.0 ± 2.2 | +17.0 ± 2.2 |
| COCC(=S)[C@@](Cl)(N=O)[C@H](O)Cl | 43.3 ± 0.8 | -9.6 ± 0.8 |
| O/N=C(/Cl)C(O)COCC(=S)Cl | 46.2 ± 0.9 | -30.1 ± 0.8 |

# FC1(S)NNO1.O=C1C=CSC1

| product | barrier (kcal/mol) | reaction energy (kcal/mol) |
|---|---|---|
| O=C1CS[C@@H](S[C@@]2(F)NNO2)C1 | 39.9 ± 0.9 | -14.5 ± 0.8 |

# CCO/C(=C/NC)CC=O

| product | barrier (kcal/mol) | reaction energy (kcal/mol) |
|---|---|---|
| CCO[C@@]1(/C=N/C)C[C@@H]1O | 26.0 ± 0.7 | +11.6 ± 0.7 |
| CCOC1=CN(C)C(O)C1 | 28.0 ± 0.7 | -7.7 ± 0.7 |
| CCOC(/C=N/C)=C/CO | 49.1 ± 0.7 | +5.3 ± 0.7 |
| C=C.CNCC(=O)CC=O | 50.2 ± 0.7 | +10.1 ± 0.7 |
| C=C(/C=N/C)OCC.C=O | 58.8 ± 0.8 | +24.7 ± 0.7 |
| CN/C=C1\C[C@@H](O)[C@@H](C)O1 | 80.5 ± 0.7 | -8.2 ± 0.7 |

# C=NOCO.O=C(O)C1OS1

| product | barrier (kcal/mol) | reaction energy (kcal/mol) |
|---|---|---|
| O=C(OCNOCO)C1OS1 | 13.8 ± 0.8 | -3.3 ± 0.8 |
| C=NOCOSC(O)C(=O)O | 39.8 ± 2.1 | -29.3 ± 0.8 |

# C/N=C1/C=CCC(=N)C1

| product | barrier (kcal/mol) | reaction energy (kcal/mol) |
|---|---|---|
| C/N=C1/C=CC=C(N)C1 | 63.0 ± 0.6 | -3.3 ± 0.6 |
| C=C(/C=C\CC#N)NC | 67.2 ± 0.7 | +9.8 ± 0.6 |
| C/C=C\C(CC#N)=N\C | 98.3 ± 0.7 | +8.8 ± 0.6 |
| C/N=C1\CC2=NC(C2)C1 | 99.3 ± 0.6 | +56.1 ± 0.6 |

# CC(C)(F)C1CP1

| product | barrier (kcal/mol) | reaction energy (kcal/mol) |
|---|---|---|
| CC(C)=CCPF | 47.5 ± 0.5 | -16.3 ± 0.5 |
| C=C(C)C1CP1.F | 55.3 ± 0.5 | +17.0 ± 0.5 |
| C=C(P)C(C)(C)F | 57.1 ± 2.1 | +5.7 ± 0.5 |
| CC(C)=C1CP1.F | 63.3 ± 0.5 | +23.2 ± 0.5 |
| CC(C)(F)CC=P | 63.8 ± 0.5 | +3.1 ± 0.5 |
| CC(C)=CPCF | 83.9 ± 0.5 | +7.8 ± 0.5 |

# C=NSC(=O)SSC

| product | barrier (kcal/mol) | reaction energy (kcal/mol) |
|---|---|---|
| C=NSSC(=O)SC | 46.2 ± 0.6 | -1.1 ± 0.6 |
| C#N.CSSC(O)=S | 47.1 ± 0.6 | +1.3 ± 0.6 |
| C=NSC(O)=S.C=S | 53.2 ± 0.6 | +33.8 ± 0.6 |
| CSSC12OCN1S2 | 60.1 ± 0.6 | +38.9 ± 0.6 |
| C=NSC(=O)S.C=S | 78.4 ± 0.6 | +31.9 ± 0.6 |

# NC1=CNC1O.O=c1cncno1

| product | barrier (kcal/mol) | reaction energy (kcal/mol) |
|---|---|---|
| N[C@@]1([C@]2(O)C=NC=NO2)C=N[C@H]1O | 28.3 ± 0.9 | -12.0 ± 0.9 |
| N[C@@]1(N2C=NOC(=O)C2)C=N[C@@H]1O | 29.0 ± 0.9 | -24.6 ± 0.9 |
| N=C1[C@H](O)N[C@@H]1[C@]1(O)C=NC=NO1 | 29.6 ± 1.0 | -13.9 ± 0.9 |
| NC1=CN[C@@H]1O[C@]1(O)C=NC=NO1 | 39.2 ± 0.9 | -2.5 ± 0.9 |

# C=C=CCCC.CC(=O)C(N)F

| product | barrier (kcal/mol) | reaction energy (kcal/mol) |
|---|---|---|
| CCCC=C=C[C@@](C)(O)[C@H](N)F | 72.5 ± 0.9 | -15.1 ± 0.8 |

# CC[C@@H](C)[C@@]1(C)C[C@@H]1C

| product | barrier (kcal/mol) | reaction energy (kcal/mol) |
|---|---|---|
| C/C=C/[C@@H](C)[C@H](C)CC | 69.0 ± 2.0 | -5.1 ± 0.4 |
| C=CC(C)(C)C(C)CC | 83.5 ± 2.0 | -2.5 ± 0.4 |